Calculated reactions and barriers (electronic energies, gas phase; closed-shell steps only; from a machine-learned potential)

C=C(C)[CH2:1]C(N(C)CC1CC1)=[O:2]>>C=C(C)/[CH:1]=C(\N(C)CC1CC1)[OH:2]
broken C1-H3; formed O2-H3
energy change 24.5 ± 0.8 kcal/mol; activation energy 60.4 ± 0.8 kcal/mol

C=C(C)CC(=O)N(C)C[CH:1]1[CH2:2][CH2:3]1>>C=C(C)CC(=O)N(C)C/[CH:1]=[CH:3]/[CH3:2]
broken C1-C2, C3-H4; formed C2-H4
energy change -6.5 ± 0.8 kcal/mol; activation energy 71.6 ± 2.2 kcal/mol

C=C(C)CC(=O)N(C)C[CH:1]1[CH2:2][CH2:3]1>>C=C(C)CC(=O)N(C)C[CH2:1][CH:2]=[CH2:3]
broken C1-C3, C2-H4; formed C1-H4
energy change -5.6 ± 0.8 kcal/mol; activation energy 72.5 ± 2.2 kcal/mol

C=C(C)CC(=O)N(C)[CH2:1][CH:2]1C[CH2:3]1>>C=C(C)CC(=O)N(C)/[CH:1]=[CH:2]/C[CH3:3]
broken C1-H4, C2-C3; formed C3-H4
energy change -10.0 ± 0.8 kcal/mol; activation energy 79.1 ± 2.2 kcal/mol

CN(C[CH:3]1CC1)C(=O)C[C:1](C)=[CH2:2]>>CN1C[C:3]2(CC2)[CH2:2][CH:1](C)CC1=O
broken C3-H4; formed C1-H4, C2-C3
energy change -20.1 ± 0.8 kcal/mol; activation energy 102.3 ± 0.9 kcal/mol

C[C:2](CC(=O)N(CC1CC1)[CH3:1])=[CH2:3]>>C[CH:2]1CC(=O)N(CC2CC2)[CH2:1][CH2:3]1
broken C1-H4; formed C1-C3, C2-H4
energy change -22.1 ± 0.8 kcal/mol; activation energy 107.9 ± 0.9 kcal/mol